Calculated reactions (gas phase, electronic energies; products apart; ±0.6 kcal/mol)

CSC([SH:1])/[C:2](C)=C(/C)C#[C:3]F → CS[C@@H]1[S:1][C:3](F)=C=C(C)[C@H:2]1C (rearrangement): broken S1–H4; formed S1–C3, C2–H4; reaction energy -14.1 kcal/mol, barrier 41.5 kcal/mol

CSC([SH:1])/[C:2](C)=C(/C)C#[C:3]F → CS[C@@H]1[S:1][C:3](F)=C=C(C)[C@@H:2]1C (rearrangement): broken S1–H4; formed S1–C3, C2–H4; reaction energy -12.8 kcal/mol, barrier 41.7 kcal/mol

C=C(O)O[C:1]1=[N:2][C:3]1=O → C=C(O)O[C:1]#[N:2].[O+]#[C-:3] (retro-[2+1] cycloaddition): broken C1–C3, N2–C3; reaction energy -19.9 kcal/mol, barrier 13.4 kcal/mol

C=[C:1]([OH:2])[O:3]C1=[N:4]C1=O → C=[C:1]=[O:2].O=C1C(=[O:3])[NH:4]1 (loss of ketene): broken C1–O3, O2–H5; formed N4–H5; reaction energy 0.1 kcal/mol, barrier 26.3 kcal/mol

C=[C:1]([OH:2])[O:3]C1=NC1=O → C=[C:1]=[O:2].O=C1N=C1[OH:3] (loss of ketene): broken C1–O3, O2–H4; formed O3–H4; reaction energy 5.7 kcal/mol, barrier 48.6 kcal/mol

C=C1OCO[C:2](C)([Cl:3])[NH:1]1 → C=C1OCO[C:2](C)=[N:1]1.[ClH:3] (loss of hydrogen chloride): broken N1–H4, C2–Cl3; formed Cl3–H4; reaction energy 6.1 kcal/mol, barrier 15.4 kcal/mol

C=[C:1]1OCO[C:3](C)([Cl:4])[NH:2]1 → C=[C:1](OCO[C:3](C)=[NH:2])[Cl:4] (rearrangement): broken C1–N2, C3–Cl4; formed C1–Cl4; reaction energy 11.2 kcal/mol, barrier 52.2 kcal/mol

CC1(Cl)OCOC(=[CH2:1])[NH:2]1 → CC1(Cl)OCOC([CH3:1])=[N:2]1 ([1,3] hydrogen shift): broken N2–H3; formed C1–H3; reaction energy -14.5 kcal/mol, barrier 55.5 kcal/mol